Calculated reaction path (gas phase, electronic energies; ±0.8 kcal/mol)

C[C@@]1(C=N)C[C@H]1Cl → C/C(C=N)=C\CCl

15
reactant, positions in Å
C 1.2 -0.7 -1.0
C 0.1 -0.0 -0.1
C 0.6 0.2 1.3
N -0.1 0.9 2.1
C -0.9 0.9 -0.7
C -1.3 -0.4 -0.2
Cl -1.9 -1.6 -1.3
H 2.1 -0.1 -1.0
H 1.4 -1.7 -0.6
H 0.8 -0.8 -2.0
H 1.5 -0.2 1.6
H 0.3 1.0 3.1
H -1.1 1.8 -0.0
H -0.8 1.1 -1.7
H -1.9 -0.4 0.7

15
transition state, 50.9 kcal/mol above the reactant
C -1.6 -0.1 -0.0
C -0.1 0.0 0.3
C 0.3 0.3 1.7
N 1.5 0.4 2.0
C 0.7 -0.9 -1.7
C 0.9 -0.0 -0.7
Cl 0.6 1.7 -2.1
H -2.1 -0.9 0.6
H -1.8 -0.2 -1.1
H -2.1 0.9 0.3
H -0.5 0.3 2.4
H 1.6 0.6 3.0
H 1.6 -1.3 -2.3
H -0.3 -1.3 -2.0
H 1.9 0.2 -0.4

15
product, -5.6 kcal/mol relative to the reactant
C -1.6 -0.1 0.1
C -0.1 -0.0 0.4
C 0.3 0.2 1.8
N 1.5 0.3 2.2
C 0.6 -0.3 -2.0
C 0.9 -0.1 -0.6
Cl 0.5 1.2 -2.9
H -2.0 -0.9 0.7
H -1.8 -0.3 -0.9
H -2.1 0.8 0.4
H -0.5 0.3 2.5
H 1.5 0.5 3.2
H 1.5 -0.9 -2.5
H -0.3 -0.9 -2.2
H 1.9 0.1 -0.2

Changing bonds at start, saddle and product (Å; atoms numbered as listed): C2-C5 1.52, 2.41, 2.51; C6-Cl7 1.75, 2.23, 2.71; C5-Cl7 2.81, 2.71, 1.80


C=C1[BH-](OC2=[NH+]CCS2)C1O → C=C1[C@@H](O)BO[C@@]12NCCS2 ([1,3] shift of a group)

21
reactant, positions in Å
O 1.0 -1.2 -0.6
C -0.1 -0.9 -1.1
N -1.1 -0.3 -0.5
C -2.2 0.2 -1.3
C -2.2 -0.7 -2.5
S -0.5 -1.3 -2.8
H -0.8 0.1 0.4
H -3.1 0.2 -0.8
H -1.9 1.2 -1.6
H -2.8 -1.6 -2.3
H -2.6 -0.2 -3.4
C 0.4 1.7 2.0
C 1.0 0.6 1.4
B 1.3 -0.8 0.9
C 2.4 0.2 1.1
O 3.4 0.2 2.2
H 1.0 2.5 2.4
H -0.7 1.7 2.1
H 1.0 -1.8 1.6
H 2.8 0.6 0.2
H 3.6 -0.7 2.3

21
transition state, 19.1 kcal/mol above the reactant
O 0.7 -2.0 0.1
C -0.2 -1.1 -0.4
N -1.5 -1.0 0.1
C -2.2 0.1 -0.6
C -1.9 -0.1 -2.0
S -0.2 -0.6 -2.1
H -1.5 -1.1 1.1
H -3.3 -0.1 -0.4
H -2.0 1.1 -0.2
H -2.5 -0.9 -2.5
H -2.1 0.8 -2.6
C 0.5 1.7 1.0
C 1.0 0.6 0.5
B 1.3 -1.0 1.0
C 2.4 0.0 0.4
O 3.4 0.6 1.0
H 1.1 2.6 1.0
H -0.5 1.8 1.3
H 1.2 -1.2 2.2
H 2.6 -0.2 -0.7
H 4.0 -0.0 1.4

21
product, -42.1 kcal/mol relative to the reactant
O 0.3 -1.6 0.2
C -0.1 -0.3 -0.1
N -1.5 -0.1 0.3
C -2.4 0.1 -0.8
C -1.8 -0.6 -2.0
S -0.1 -0.1 -2.0
H -1.6 0.6 1.0
H -3.4 -0.3 -0.6
H -2.6 1.2 -1.1
H -1.9 -1.6 -1.9
H -2.3 -0.2 -3.0
C 0.7 1.9 1.0
C 0.9 0.6 0.5
B 1.5 -1.6 0.7
C 2.2 -0.2 0.7
O 3.0 0.3 1.7
H 1.4 2.4 1.5
H -0.3 2.3 0.9
H 2.0 -2.6 1.1
H 2.7 -0.1 -0.3
H 3.6 -0.3 1.9

Changing bonds at start, saddle and product (Å; atoms numbered as listed): C13-B14 1.57, 1.65, 2.35; C2-C13 3.11, 2.24, 1.51